Calculated reaction path (electronic energies, gas phase; ±3 kJ/mol)

N[C@]1(C=O)C[C@H]1S → N/C(=C\O)CC=S

Start (Å)
N 1.100 0.503 -1.213
C 0.351 -0.010 -0.107
C 0.881 0.206 1.265
O 1.896 0.829 1.481
C -0.399 -1.298 -0.348
C -1.159 -0.013 -0.309
S -2.333 0.208 1.011
H 1.979 0.005 -1.288
H 1.345 1.469 -1.033
H 0.295 -0.237 2.086
H -0.245 -1.762 -1.310
H -0.512 -1.966 0.494
H -1.446 0.393 -1.267
H -2.173 1.527 1.167

Saddle point (Å), 188 kJ/mol above the start
N 1.081 0.480 -1.216
C 0.519 -0.236 -0.130
C 0.630 0.141 1.222
O 0.507 1.380 1.576
C -0.454 -1.340 -0.363
C -1.273 -0.075 -0.299
S -2.127 0.670 0.975
H 1.895 -0.003 -1.569
H 1.361 1.407 -0.916
H 0.422 -0.621 1.978
H -0.426 -1.843 -1.320
H -0.586 -1.995 0.491
H -1.339 0.413 -1.264
H -0.632 1.479 1.462

Product (Å), 3 kJ/mol from the start
N 0.871 0.528 -1.198
C 0.393 -0.007 0.009
C 0.746 0.491 1.196
O 1.667 1.514 1.252
C -0.666 -1.060 -0.115
C -1.971 -0.462 -0.553
S -3.412 -0.810 0.087
H 1.124 -0.182 -1.868
H 1.638 1.168 -1.054
H 0.300 0.158 2.121
H -0.358 -1.792 -0.871
H -0.805 -1.595 0.822
H -1.892 0.267 -1.358
H 1.944 1.639 2.159

Bond lengths, start to saddle to product (Å; atoms in order): C2-C6 1.52, 1.81, 2.47; S7-H14 1.34, 1.77, 6.24; O4-H14 4.14, 1.15, 0.96


N=C1SC(=O)C(CCl)S1 → N=C(S)SC(=C=O)CCl

Start (Å)
N -0.378 -0.896 -2.978
C -0.064 -0.756 -1.762
S -0.245 -1.973 -0.489
C 0.325 -0.991 0.866
O 0.412 -1.414 1.985
C 0.662 0.463 0.528
C -0.298 1.382 1.273
Cl -1.984 1.110 0.782
S 0.701 0.745 -1.249
H -0.773 -1.812 -3.175
H 1.663 0.638 0.925
H -0.232 1.182 2.339
H -0.064 2.423 1.072

Saddle point (Å), 237 kJ/mol above the start
N 0.345 -1.106 -2.980
C 0.474 -1.079 -1.713
S 1.241 -2.053 -0.546
C -1.091 -0.587 1.044
O -1.921 -1.287 1.346
C -0.069 0.316 0.627
C 0.020 1.609 1.405
Cl -1.548 2.441 1.498
S -0.490 0.408 -1.135
H 0.829 -1.918 -3.359
H 0.861 -0.327 0.629
H 0.358 1.431 2.421
H 0.719 2.255 0.883

Product (Å), 124 kJ/mol from the start
N 0.673 -0.491 -3.010
C 0.547 -0.568 -1.752
S 1.690 -1.373 -0.676
C -1.561 -0.693 1.184
O -2.217 -1.508 1.673
C -0.790 0.219 0.603
C -0.086 1.271 1.391
Cl -0.953 2.840 1.359
S -0.924 0.242 -1.141
H 1.495 -0.982 -3.354
H 0.942 -1.300 0.433
H 0.012 0.987 2.435
H 0.898 1.458 0.972

Changing bonds at start, saddle and product (Å; atoms numbered as listed): S3-C4 1.77, 3.18, 3.81; C6-H11 1.09, 1.13, 2.31; S3-H11 3.53, 2.12, 1.34


C=CCC(C=C)N=C=O → C=CCC/C=C\N=C=O ([3,3] sigmatropic shift)

Start (Å)
C -0.272 0.943 2.283
C -0.228 1.449 1.055
C 0.692 1.011 -0.050
N 1.639 0.012 0.379
C 1.612 -1.165 0.633
O 1.750 -2.291 0.922
C -0.093 0.539 -1.287
C -0.952 -0.651 -1.007
C -0.727 -1.861 -1.515
H 0.392 0.148 2.593
H -0.971 1.323 3.014
H -0.900 2.255 0.780
H 1.282 1.877 -0.352
H 0.621 0.310 -2.078
H -0.706 1.379 -1.625
H -1.782 -0.508 -0.326
H -1.359 -2.701 -1.270
H 0.099 -2.041 -2.192

Saddle point (Å), 187 kJ/mol above the start
C -0.393 -0.266 1.578
C -0.120 0.992 1.089
C 0.866 1.271 0.149
N 2.032 0.498 0.051
C 2.442 -0.569 0.426
O 2.959 -1.578 0.720
C -0.186 0.472 -1.698
C -1.306 -0.165 -1.181
C -1.206 -1.258 -0.341
H 0.372 -1.029 1.626
H -1.231 -0.406 2.244
H -0.887 1.751 1.178
H 1.006 2.278 -0.205
H 0.722 -0.091 -1.853
H -0.305 1.355 -2.311
H -2.253 0.363 -1.214
H -2.090 -1.709 0.082
H -0.323 -1.881 -0.381

Product (Å), -4 kJ/mol from the start
C -0.533 -0.169 1.062
C 0.134 1.156 0.865
C 1.451 1.366 0.928
N 2.407 0.383 1.203
C 2.471 -0.815 1.291
O 2.671 -1.963 1.398
C -1.092 0.186 -2.430
C -1.521 -0.272 -1.254
C -0.658 -0.966 -0.249
H 0.019 -0.765 1.789
H -1.530 -0.013 1.479
H -0.477 2.013 0.619
H 1.878 2.343 0.773
H -0.060 0.064 -2.733
H -1.757 0.688 -3.116
H -2.561 -0.129 -0.977
H -1.079 -1.946 -0.016
H 0.334 -1.132 -0.672

Changing bonds at start, saddle and product (Å; atoms numbered as listed): C3-C7 1.54, 2.27, 4.37; C1-C9 4.74, 2.31, 1.54